Computed reactions, easiest found (gas phase, electronic energies; closed-shell steps only; machine-learned potential, ±0.5 kcal/mol)

From C[C@@H]1N[C@]12C[C@@H]2CF

| product | barrier (kcal/mol) | reaction energy (kcal/mol) | kind |
|---|---|---|---|
| C/C=[NH+]/[C-]1CC1CF | 54.4 | 26.9 | ring opening |
| C/C=N/[C@@H]1C[C@@H]1CF | 71.5 | -19.5 |  |
| C[C@H](CF)C1=N[C@H]1C | 84.8 | -10.8 |  |

---

From B[C@@H]1C[C@H](N)C1=N

| product | barrier (kcal/mol) | reaction energy (kcal/mol) | kind |
|---|---|---|---|
| BC(C#N)C[CH-][NH3+] | 58.3 | 40.2 |  |

---

From C=C1C=CCP1C

| product | barrier (kcal/mol) | reaction energy (kcal/mol) | kind |
|---|---|---|---|
| C=P1=C(C)C=CC1 | 67.9 | 39.2 | [1,4] hydrogen shift |
| Cc1cccp1C | 77.1 | -3.7 | [1,5] hydrogen shift |